Calculated barriers (gas phase, no zero-point energy; closed-shell steps only; machine-learned potential)

CC[C@H](C)[C@@H](C)[C@@H](N)F
* CC[C@H](C)[C@@H](C)C=N.F, Ea = 44.6 ± 0.6 kcal/mol
* CCC(C)/C(C)=C/F.N, Ea = 81.5 ± 0.6 kcal/mol
* CCC(C)CC.N=CF, Ea = 106.2 ± 0.6 kcal/mol

* * *

C[C@](N)(O)[C@@H](O)Cl
* CC(N)(O)C=O.Cl, Ea = 36.5 ± 0.5 kcal/mol
* CC(=O)C(O)Cl.N, Ea = 39.0 ± 0.5 kcal/mol
* CC(=O)C(N)O.Cl, Ea = 39.4 ± 0.5 kcal/mol
* CC(N)(Cl)C(O)O, Ea = 45.5 ± 0.5 kcal/mol
* CC(=N)C(O)Cl.O, Ea = 64.3 ± 0.5 kcal/mol

* * *

N[C@H]1C[C@H]2CC=C1OC2
* N[C@H]1C[C@@H]2C[C@@H](C2)C1=O, Ea = 25.1 ± 2.1 kcal/mol
* C=CCC(N)C(=O)C=C, Ea = 31.1 ± 0.6 kcal/mol

* * *

C1CO[C@H]([C@H]2CO2)C1
* CC(=O)C1CCCO1, Ea = 61.1 ± 2.0 kcal/mol
* O=CCC1CCCO1, Ea = 62.0 ± 2.0 kcal/mol
* OC/C=C1/CCCO1, Ea = 66.5 ± 0.3 kcal/mol
* OCCC/C=C1/CO1, Ea = 76.5 ± 0.3 kcal/mol
* C=CC[C@H](O)[C@H]1CO1, Ea = 84.8 ± 0.3 kcal/mol

* * *

CC1=C=C(C)NCSC1
* CC1=C[C-](C)[NH+]=CSC1, Ea = 41.0 ± 0.6 kcal/mol
* C=NC(C)=C=C(C)CS, Ea = 45.2 ± 0.6 kcal/mol
* C=C(C#CC)CSCN, Ea = 57.1 ± 0.7 kcal/mol
* CC(=N)C1=C(C)CSC1, Ea = 67.8 ± 2.1 kcal/mol
* C=C1[C-]=C(C)CSC[NH2+]1, Ea = 71.8 ± 0.6 kcal/mol

* * *

CCCC1=NNC1
* C=C(CCC)N=N, Ea = 32.9 ± 0.5 kcal/mol
* C=N.CCCC#N, Ea = 39.3 ± 2.1 kcal/mol
* CCCC1[CH-][NH+]=N1, Ea = 50.4 ± 0.5 kcal/mol
* CCCC1=[NH+][N-]C1, Ea = 68.8 ± 0.5 kcal/mol